Addition, calculated reaction energy and barrier (electronic energies, gas phase; relative to separate molecules; closed-shell steps only)

(reaction energy, barrier; kJ/mol)
COC(F)=C=O.OC1(S)C=CC1>>CO/C(F)=C\O[C@H]1C=C[C@]1(O)S  -109 ± 4  151 ± 4
CC(CF)CS.O/C(F)=C\S>>C[C@H](CF)CS[C@](O)(F)CS  -94 ± 3  182 ± 3
N/C(O)=C(\N)Cl.O=CC1=NOO1>>N=C(Cl)[C@](N)(O)[C@H](O)C1=NOO1  -79 ± 4  96 ± 4
BC=C=O.NC1CN1SO>>B/C=C(/[O-])[N+]1(SO)CC1N  0 ± 3  23 ± 3
BrN=C1CC1.OC1=NC(O)C1>>O[C@H]1C[C@](O)(N(Br)C2=CC2)N1  27 ± 3  161 ± 3
C/C=C(/Cl)C#N.N/N=C1\O[SiH2]1>>CCC(Cl)=C=N[SiH]1O/C1=N\N  -88 ± 3  138 ± 3
C=C(N)CO.SC1=COCC1>>C=C(CO)N[C@H]1OCC[C@@H]1S  -78 ± 3  217 ± 3
C=NCC(=C)O.O=C(F)C1=CON1>>C=NCC(=O)CC(O)(F)C1=CON1  -60 ± 4  115 ± 4
C1=CC12CO2.C=C=C(Br)CC>>C#C[C@](Br)(CC)[C@H]1C[C@]12CO2  -186 ± 3  93 ± 3
C/C(N)=C/CO.Cl[C@]12C=C[C@H]1S2>>CC(=N)[C@H](CO)[C@H]1C[C@]2(Cl)S[C@H]12  -180 ± 4  100 ± 4
F/C=C1\C=CS1.NC(F)OC=O>>O=CO[C@H](F)N[C@H](F)C1=CCS1  -107 ± 4  219 ± 4
C=C1NCON1.C=CC=C=S>>C=C/C=C(/[S-])[NH+]1CONC1=C  -1 ± 3  47 ± 3
C#CC(=C)OC.S=C1NNO1>>C=C(/C=C/SC1=NNO1)OC  -139 ± 3  116 ± 3
C=C/N=C(\C)Cl.O=C(S)C(O)F>>C/C(Cl)=N\CCOC(=S)C(O)F  -51 ± 4  154 ± 4
CC(CF)CS.O/C(F)=C\S>>C[C@](CF)(CS)[C@](O)(F)CS  -114 ± 3  348 ± 3
FC1CCNN1.N#C/N=C(\Cl)Br>>N=C=N[C@](Cl)(Br)[C@@H]1C[C@@H](F)NN1  -90 ± 4  281 ± 9
C=C(N)F.FC1(S)CNC1>>CC(N)(F)N1CC(F)(S)C1  -133 ± 3  199 ± 3
C#CC(C)CC.C[SiH2]C#CO>>CCC(C)=C=C/C(=C/O)[SiH2]C  -176 ± 3  141 ± 3
CC(=N)NS.NC1=CC(Br)C1>>CC(=N)NS[C@@]1(N)C[C@H](Br)C1  -106 ± 3  109 ± 3
CCCC(=N)Br.O=CC12CN1N2>>CCC/C(Br)=N/[C@H](O)[C@@]12CN1N2  -49 ± 4  147 ± 4
C=C=C=CC=C.OC12C[BH-]3C1[S+]32>>C=CC(C#CC)[B-]12CC3(O)C1[S+]23  -161 ± 4  220 ± 4
C#CCCNP.OC1(S)CC=N1>>C=C(CCNP)N1C=CC1(O)S  -117 ± 4  184 ± 4
C=C([SiH3])C#N.NC(=O)/N=C/F>>C=C(C#N)[SiH2]O/C(N)=N\CF  -144 ± 3  80 ± 3
C=C1NCON1.C=CC=C=S>>C=C/C=C(/S)CC1=NCON1  -163 ± 3  75 ± 3
CNC(=O)CF.OCCC(S)Br>>CN[C@](O)(CF)S[C@@H](Br)CCO  25 ± 4  121 ± 4